Computed reactions, easiest found (electronic energies, gas phase; products apart; ±0.6 kcal/mol)

{"reactant": "CSCSC(=O)Br", "reactions_kcal_mol": [{"product": "CSCC(=O)SBr", "barrier": 50, "reaction_energy": 5}, {"product": "CSCSBr.[C-]#[O+]", "barrier": 58, "reaction_energy": 11, "type": "loss of carbon monoxide"}, {"product": "Br.O=C1CSCS1", "barrier": 62, "reaction_energy": 3, "type": "loss of hydrogen bromide"}, {"product": "CSC=S.O=CBr", "barrier": 77, "reaction_energy": 22}, {"product": "O=C(Br)CSCS", "barrier": 86, "reaction_energy": 3}]}
{"reactant": "C=C(O)SC/C(O)=C/C", "reactions_kcal_mol": [{"product": "C=C(O)C(C)CC(O)=S", "barrier": 26, "reaction_energy": -14, "type": "[3,3] sigmatropic shift"}, {"product": "C/C=C1/CSC(C)(O)O1", "barrier": 39, "reaction_energy": -15}, {"product": "C=C1OC(O)(CC)CS1", "barrier": 40, "reaction_energy": -17}, {"product": "C[C@H]1C(=O)CS[C@]1(C)O", "barrier": 41, "reaction_energy": -29}, {"product": "C/C=C(\\O)CSC(C)=O", "barrier": 48, "reaction_energy": -22, "type": "[1,3] hydrogen shift"}, {"product": "C/C=C(\\O)CS.C=C=O", "barrier": 49, "reaction_energy": 15, "type": "loss of ketene"}]}
{"reactant": "COC1=C=C(O)C(Cl)=C1", "reactions_kcal_mol": [{"product": "COC1=CC(=O)C(Cl)=C1", "barrier": 22, "reaction_energy": -60, "type": "[1,3] hydrogen shift"}, {"product": "COC(=C=C=O)/C=C/Cl", "barrier": 40, "reaction_energy": -37}]}